Easiest reactions found, calculated (electronic energies, gas phase; products in contact; from a machine-learned potential, ±2 kJ/mol)

reaction, barrier, reaction energy (kJ/mol)
C=CCC(Cl)C[S-]>>C=C/C=C\CS.[Cl-],112,-27
C=CCC(Cl)C[S-]>>C=CC/C=C/S.[Cl-],188,-9
C=CCC(Cl)C[S-]>>C=CC[C-](Cl)CS,209,192
C=CCC(Cl)C[S-]>>C=CCSC[CH-]Cl,246,206